Easiest reactions found, calculated (gas phase, no zero-point energy; products apart; closed-shell steps only)

Reactions of C=C/C=C/NC(C=C)C(C)=O
  C=CC(C=N)C/C=C/C(C)=O   Ea = 186 ± 3 kJ/mol, ΔE = -6 ± 3 kJ/mol
  C=C[C@H]1C=N[C@@H](C(C)=O)CC1   Ea = 282 ± 3 kJ/mol, ΔE = -71 ± 3 kJ/mol
  C=CC/C=N/C(C=C)C(C)=O   Ea = 290 ± 3 kJ/mol, ΔE = +18 ± 3 kJ/mol

* * *

Reactions of C=CC(Cl)N/C=C\C(=O)OC
  C=C/C=N/C=C\C(=O)OC.Cl   Ea = 138 ± 3 kJ/mol, ΔE = +89 ± 3 kJ/mol
  C=C[C-](Cl)/[NH+]=C\CC(=O)OC   Ea = 270 ± 3 kJ/mol, ΔE = +156 ± 3 kJ/mol
  C=CC(Cl)N/C=C\OC.[C-]#[O+]   Ea = 424 ± 9 kJ/mol, ΔE = +142 ± 3 kJ/mol

* * *

Reactions of C=CCN/C=C\SC
  C=CCC(C=N)SC   Ea = 158 ± 2 kJ/mol, ΔE = -28 ± 2 kJ/mol
  CC1C[N-]C=C[S+]1C   Ea = 292 ± 3 kJ/mol, ΔE = +91 ± 2 kJ/mol
  CS[C@H]1C=NC[C@@H]1C   Ea = 328 ± 2 kJ/mol, ΔE = -96 ± 2 kJ/mol

* * *

Reactions of C=CCN/C=C/c1cccs1
  C=CC/N=C/Cc1cccs1   Ea = 267 ± 3 kJ/mol, ΔE = +1 ± 3 kJ/mol

* * *

Reactions of C=CNC(C=C)C(F)F
  N=CCC/C=C/C(F)F   Ea = 146 ± 3 kJ/mol, ΔE = -27 ± 3 kJ/mol
  N=CCC/C=C\C(F)F   Ea = 199 ± 3 kJ/mol, ΔE = -21 ± 3 kJ/mol
  C=CC=C(F)F.CC=N   Ea = 263 ± 3 kJ/mol, ΔE = +70 ± 3 kJ/mol
  C/C=C/C(F)F.C=C=N   Ea = 264 ± 3 kJ/mol, ΔE = +83 ± 3 kJ/mol
  C=CC(/N=C/C)C(F)F   Ea = 270 ± 3 kJ/mol, ΔE = -23 ± 3 kJ/mol
  C=CN/C(C=C)=C/F.F   Ea = 297 ± 3 kJ/mol, ΔE = +68 ± 3 kJ/mol
  C=C[C-](/[NH+]=C/C)C(F)F   Ea = 306 ± 3 kJ/mol, ΔE = +77 ± 3 kJ/mol

* * *

Reactions of C=CN[C@H](C=C)[C@@H]1CO1
  N=CCC/C=C/C1CO1   Ea = 162 ± 3 kJ/mol, ΔE = -38 ± 3 kJ/mol

* * *

Reactions of C=CC(CC(C)=O)N/C=C\[SiH3]
  CC(=O)C/C=C/CC([SiH3])C=N   Ea = 150 ± 3 kJ/mol, ΔE = -12 ± 3 kJ/mol
  C=C[C@H]1C=C(C)O[C@H](C[SiH3])N1   Ea = 174 ± 3 kJ/mol, ΔE = -10 ± 3 kJ/mol
  C=CC(CC(C)=O)/N=C/C[SiH3]   Ea = 244 ± 3 kJ/mol, ΔE = -16 ± 3 kJ/mol

* * *

Reactions of C=CC(N/C=C/CO)c1ccncc1
  N=CC(CO)C/C=C/c1ccncc1   Ea = 158 ± 4 kJ/mol, ΔE = -46 ± 4 kJ/mol

* * *

Reactions of C=CC(N/C=C/CCl)C(C)C
  CC(C)/C=C/CC(C=N)CCl   Ea = 176 ± 3 kJ/mol, ΔE = -23 ± 3 kJ/mol
  CC(C)/C=C\CC(C=N)CCl   Ea = 188 ± 3 kJ/mol, ΔE = -25 ± 3 kJ/mol
  C=CC(/N=C/CCCl)C(C)C   Ea = 262 ± 3 kJ/mol, ΔE = -14 ± 3 kJ/mol
  CC(C)[C@H]1N=C[C@H](CCl)[C@@H]1C   Ea = 322 ± 3 kJ/mol, ΔE = -97 ± 3 kJ/mol

* * *

Reactions of C=CNC(C=C)c1ccc(C#N)cc1
  N#Cc1ccc(/C=C/CCC=N)cc1   Ea = 168 ± 4 kJ/mol, ΔE = -49 ± 4 kJ/mol
  C=CN1[C@H](C)[C@H]1c1ccc(C#N)cc1   Ea = 318 ± 9 kJ/mol, ΔE = +26 ± 4 kJ/mol

* * *

Reactions of C=CCN/C=C/OC
  C=CCC(C=N)OC   Ea = 134 ± 2 kJ/mol, ΔE = -42 ± 2 kJ/mol
  C=CC/N=C/COC   Ea = 265 ± 2 kJ/mol, ΔE = -13 ± 2 kJ/mol
  C=C=C.COCC=N   Ea = 283 ± 2 kJ/mol, ΔE = +112 ± 2 kJ/mol